Isomers, calculated energies in eV (gas phase, no zero-point energy; best shapes found; ±0.02 eV)

CC(C)(N)C1=NCC=CO1 < CC(C)(N)C1N=CC=CO1 < CC1(C)NC2CCN=C1O2
0.00, 0.09, 0.93

C/C(Br)=C/C#CCO < C=C(Br)C=C=CCO < C=C=C=CC(C)(O)Br < C/C(Br)=C/C=C1\CO1 < CC(Br)C=C=C1CO1
0.00, 0.09, 0.14, 0.17, 1.01

CC(=C=O)/N=C/N < CC1=NC(N)C1=O < C=C1NC(N)C1=O < C=C1N2[C@H](N)[C@]12O
0.00, 0.02, 0.25, 1.86

C=C1CC(P)CO1 < C=C(O)CC(=C)P < C[C@]12C[C@@]1(P)CO2 < C=C1CC2C[PH2]2O1
0.00, 0.37, 1.31, 1.33

C[C@H]1NCCN(C)[C@H]1C < C=N[C@H](C)[C@H](C)N(C)C < C=[NH+][C-](C)C(C)N(C)C
0.00, 0.78, 1.85

CN[C@@]1(F)C[C@@H](C)[C@@]1(C)Cl < C=CC[C@](F)(NC)[C@H](C)Cl < C[C@H]1C[C@@](F)([C@H](C)Cl)N1C
0.00, 0.11, 0.20

CC(C)(CO)C(=N)C(=O)F < CC(C)(O)COC(F)=C=N < CC(C)(CO)OC(F)=C=N
0.00, 2.01, 2.03

C=[N+](C)[B-](F)(F)F < F[B-](F)(F)[NH+]1CC1 < FCCNB(F)F < FC[NH+]1C[B-]1(F)F
0.00, 0.37, 0.65, 2.33

CC[C@]1(CCl)NCO[C@@H]1NC < CC[C@]1(CCl)NCON[C@@H]1C < CC/C(=C/Cl)C(C)NOCN < C=CC(CC)(CCl)NCON < CCC1(CCl)[NH2+]CON[C-]1C
0.00, 1.15, 1.74, 2.10, 4.67

COC(=O)CC=N < COC1=NCC1O < CO[C@]12NC[C@H]1O2 < COC1=[NH+]CC1[O-]
0.00, 1.37, 2.46, 3.06